Computed activation energies (electronic energies, gas phase; ±0.9 kcal/mol)

reaction, barrier (kcal/mol)
C=C/C=C(\C(=O)CC#N)C(C)(C)C>>CC(C)(C)C1=C(CC#N)OCC=C1,28.4
C=C/C=C(\C(=O)CC#N)C(C)(C)C>>C=C=NC(C=C)C(=C=O)C(C)(C)C,54.0